Loss of water, calculated (electronic energies, gas phase; closed-shell steps only)

(barrier; kJ/mol)
CCO[C@]1(C)N[C@@H]1O | CCOC1(C)C=N1.O | 259 ± 2
C#CC(CCO)OC | C#CC(C=C)OC.O | 299 ± 1
N/C=C(/O)CN | NC=C=CN.O | 360 ± 2
C=C(C=C(O)O)CC | C=C(C#CO)CC.O | 383 ± 1
CCC(O)(S)NC | CC/C(S)=N/C.O | 201 ± 2
CC(F)N(C)CCO | CN1CCCC1F.O | 425 ± 2
C[C@H]1OC[C@@H](N)[C@@H]1CO | C=C1[C@@H](C)OC[C@H]1N.O | 307 ± 3
CS/C=C(\F)C(C)O | C=C/C(F)=C/SC.O | 287 ± 2
CC#C[SiH2]C(C)C(O)O | CC#C[SiH2]C(C)C=O.O | 195 ± 3
O/N=C\CC(O)O | O.O=CC/C=N\O | 207 ± 2
C=C(C=C(O)O)CC | C=C(C=C=O)CC.O | 207 ± 2
C/C(O)=C(\O)N(C)O | C/N=C(/O)C(C)=O.O | 103 ± 2
CN(CF)CCO | C=CN(C)CF.O | 311 ± 2
OC1=NC(O)NC1 | O.O=C1CNC=N1 | 316 ± 2
C[C@@H](O)CC[C@H](C)O | C/C=C/CC(C)O.O | 287 ± 1
CCC(O)(S)NC | CCC(=S)NC.O | 156 ± 2
CCC/C(CO)=N/CC | C=C(CCC)/N=C/C.O | 300 ± 3
CC(=O)[C@H]1C=NC[C@H]1O | CC(=O)C1C=CN=C1.O | 295 ± 3
OC1NCN(O)[SiH2]1 | O.ON1CN=C[SiH2]1 | 221 ± 2
CNC(C)(O)C#CC(C)=O | C/N=C(/C)C#CC(C)=O.O | 215 ± 3